Isomers by computed energy, kcal/mol (gas phase, electronic energies; best shapes found; machine-learned potential, ±0.7 kcal/mol)

C=C/C=N/C(CC)COC < C/C=C/N=C(/CC)COC < CC[C@]1(COC)N=C[C@H]1C
0.0, 0.4, 6.4

C[C@H](CC(N)=S)[C@H](F)OCCl < C[C@H](CC(=N)S)[C@H](F)OCCl < C[C@H](/C=C(\[NH3+])[S-])[C@H](F)OCCl
0.0, 11.2, 36.1

Cc1[nH]nc(CO)c1C < Cc1n[nH]c(CO)c1C < CC1=C(C)C(CO)N=N1 < CC1=C(C)/C(=C/O)NN1 < C=C1NNC(CO)=C1C < CC1=NN[C@]2(CO2)[C@@H]1C
0.0, 0.3, 23.9, 28.9, 31.4, 34.7

C/C=C(/C)C/C(CCF)=N\N < CC[C@]1(C)C/C(=N\N)[C@@H]1CF < C/C=C(/C)C/C(=C/CF)NN
0.0, 3.8, 10.7